Loss of ammonia: 6 computed examples (gas phase, electronic energies; products apart; closed-shell steps only; ±0.5 kcal/mol)

(reaction energy; kcal/mol)
CC(C)(N)/N=C(\O)CNCCl>>CC(C)=NC(=O)CNCCl.N  +17.2
CC(C)(N)C=C=N>>CC(C)=CC#N.N  -14.6
NC(N)CC=O>>N.N=CCC=O  +14.5
CCNC(C)N>>C/C=N/CC.N  +9.6
CN/C(C)=C(/C)CC(C)N>>C=CC/C(C)=C(/C)NC.N  +18.9
C/C=C1\CCC1(C)N>>C=CC1=C(C)CC1.N  +15.1